Computed reactions, easiest found (gas phase, electronic energies; products apart; ±3 kJ/mol)

From COC(C)(/N=C\N)/C(O)=N/O

| product | reaction energy (kJ/mol) | barrier (kJ/mol) | kind |
|---|---|---|---|
| CO[C@@]1(C)N(C=N)[C@]1(O)NO | 119 | 169 |  |
| CO[C@@]1(C)N=CN[C@]1(O)NO | -6 | 195 |  |
| C=O.CC(/N=C\N)=C(\O)NO | 117 | 230 | loss of formaldehyde |
| C=O.CC(=N\CN)/C(O)=N/O | 97 | 246 | loss of formaldehyde |
| C.COC(=N/C=N)/C(O)=N/O | 61 | 260 | loss of methane |